Easiest reactions found, calculated (electronic energies, gas phase; products apart; closed-shell steps only)

Reactions of CCC1(N=O)CCNS1
- CC/C(CC[NH+]=S)=N/[O-]: activation energy 34.9 ± 2.1 kcal/mol; ΔE +26.1 ± 2.1 kcal/mol
- C=C.O/N=C1/CCNS1: activation energy 50.4 ± 0.6 kcal/mol; ΔE +11.6 ± 0.7 kcal/mol
- C=C.O/N=C1\CCNS1: activation energy 51.4 ± 0.7 kcal/mol; ΔE +13.9 ± 0.7 kcal/mol
- C=NSC(C)(CC)N=O: activation energy 82.4 ± 0.7 kcal/mol; ΔE +15.1 ± 0.6 kcal/mol

Reactions of CC1=CSSN=C1C
- C=C1NSSC=C1C: activation energy 63.6 ± 0.6 kcal/mol; ΔE +5.9 ± 0.6 kcal/mol
- C=C(N=S)/C(C)=C\S: activation energy 78.1 ± 0.6 kcal/mol; ΔE +42.3 ± 2.1 kcal/mol
- C=C(C)C(=C)N=S=S: activation energy 96.8 ± 0.7 kcal/mol; ΔE +23.6 ± 0.6 kcal/mol
- CC=C=C(C)N=S=S: activation energy 101.5 ± 0.6 kcal/mol; ΔE +32.6 ± 0.6 kcal/mol

Reactions of C=CC1CCCO1
- C/C=C\CCC=O: activation energy 51.0 ± 0.3 kcal/mol; ΔE -2.6 ± 0.3 kcal/mol
- C[C@H]1[C@@H]2CC[C@H]1O2: activation energy 67.0 ± 2.0 kcal/mol; ΔE +8.2 ± 0.3 kcal/mol
- C=CCCCC=O: activation energy 72.6 ± 2.0 kcal/mol; ΔE -1.7 ± 0.3 kcal/mol
- C=C=CCCCO: activation energy 76.2 ± 0.3 kcal/mol; ΔE +20.6 ± 0.3 kcal/mol
- C=C/C=C\CCO: activation energy 83.6 ± 0.3 kcal/mol; ΔE +7.2 ± 0.3 kcal/mol
- C=CCC(O)C=C: activation energy 84.5 ± 0.3 kcal/mol; ΔE +8.3 ± 0.3 kcal/mol
- C=CC(=O)CCC: activation energy 86.9 ± 2.0 kcal/mol; ΔE -8.5 ± 0.3 kcal/mol

Reactions of NC1CCCO1
- N=CCCCO: activation energy 53.5 ± 0.4 kcal/mol; ΔE +8.7 ± 0.4 kcal/mol
- N/C=C/CCO: activation energy 69.8 ± 0.5 kcal/mol; ΔE +10.8 ± 0.4 kcal/mol
- C1=COCC1.N: activation energy 72.2 ± 0.5 kcal/mol; ΔE +19.2 ± 0.4 kcal/mol
- NCCCC=O: activation energy 72.8 ± 0.4 kcal/mol; ΔE +4.4 ± 0.4 kcal/mol
- C=CCC(N)O: activation energy 85.8 ± 0.4 kcal/mol; ΔE +8.3 ± 0.4 kcal/mol
- CCCOC=N: activation energy 92.7 ± 2.0 kcal/mol; ΔE +4.4 ± 0.4 kcal/mol